Hydrogen shift: 12 computed examples (gas phase, electronic energies; closed-shell steps only; from a machine-learned potential)

barrier, reaction energy in kJ/mol
- FCN1C=NNC1 → FCN1[CH-][NH+]=NC1: 273 ± 2, +113 ± 2
- CC1(CC=O)CCO1 → CC1(CC=O)[CH-]C[OH+]1: 390 ± 1, +356 ± 1
- ClC[SiH]1OCNS1 → ClC[Si-]1OC[NH2+]S1: 274 ± 2, +164 ± 2
- FC1CCBOC1 → FC1C=[O+][BH2-]CC1: 263 ± 2, +191 ± 2
- CC1(F)NNCCO1 → CC1(F)N[NH2+]C[CH-]O1: 336 ± 2, +321 ± 2
- C=C1CCSCN1C → C=C1[CH-]CSC[NH+]1C: 326 ± 2, +241 ± 2
- CN1CC(=O)NC1C#N → C[NH+]1CC([O-])=NC1C#N: 269 ± 3, +138 ± 3
- C=C1CBC(C)N1C → C=C1C=[BH-]C(C)[NH+]1C: 211 ± 2, +80 ± 2
- CC1=CNCC1(C)C → CC1C=[NH+][CH-]C1(C)C: 251 ± 2, +138 ± 2
- C/C=C1/NCCCC1S → C/C=C1/[NH2+]CCC[C-]1S: 306 ± 3, +231 ± 3
- CCSC1=CCCS1 → CCSC1=C[CH-]C[SH+]1: 264 ± 2, +222 ± 2
- Cc1nn(C)sn(C)[nH]1 → Cc1nn(C)[sH+]n(C)[n-]1: 270 ± 3, +182 ± 3